Isomers by computed energy, kJ/mol (electronic energies, gas phase; best shapes found)

C[SiH]1C=NCC(=O)N1  0
C/N=C\[SiH](C)N=C=O  10 ± 2
C[SiH]1C=NCC(O)=N1  39 ± 2
C[SiH]1C=NC=C(O)N1  62 ± 2
C[SiH]1[C]NCC(O)=N1  191 ± 2

---

CC1(CF)BOC(=O)C1  0
CC1(CF)BOC(O)=C1  93 ± 3
CC(BO)(C=C=O)CF  102 ± 3
BO/C(O)=C\C(C)=C/F  190 ± 3
BO/C(O)=C\C(=C)CF  193 ± 3

---

CCC1(C)CCCC(=O)C1=O  0
C=CC(C)(CC)C(=O)C(C)=O  78 ± 2
C=CCC(=O)/C(O)=C(\C)CC  94 ± 2

---

CCC(=S)/C=N/C  0
C/C=C(S)/C=N/C  17 ± 2
C=N/C=C(/S)CC  19 ± 2
CCC(S)=C=NC  55 ± 2
C=[NH+]/C=C(/[S-])CC  77 ± 2

---

C[C@@H](CCS)[Si@@H](O)Cl  0
CC(Cl)(CCS)[SiH2]O  171 ± 2
O[SiH2]C(CCl)CCS  179 ± 2

---

[C-]#[N+][Si](C)(C)O  0
C[SiH](O)CC#N  55 ± 2
C=C=N[SiH](C)O  97 ± 2
C[SiH](O)C=C=N  145 ± 2

---

C[C@@]1(N)C[C@@H](O)CS1  0
CSC(C)(N)CC=O  44 ± 2
CSC(C)(N)/C=C/O  81 ± 2
CS[C@@]1(C)C[C@H](O)N1  88 ± 2

---

CCC(C)(OC)C(C)=N  0
C=C(N)C(C)(CC)OC  12 ± 3
CC[C@@]1(OC)C[C@@]1(C)N  59 ± 3

---

CC(Br)(CCF)C(=O)Br  0
C[C@@]1(Br)CCO[C@]1(F)Br  6 ± 3
C[C@@H]1[C@H](Br)CO[C@]1(F)Br  10 ± 3
F[C@]1(Br)OCC[C@H]1CBr  12 ± 3
CC1(F)CCOC1(Br)Br  28 ± 3
CC(Br)(Br)C1(F)CCO1  75 ± 3

---

C#CSC(CC)N=O  0
C#CSC1CCN1O  1 ± 2
[CH-]=C1SC2CC[N+]12O  154 ± 2
C#C/[S+]=C/CC[N-]O  175 ± 9